Easiest reactions found, calculated (electronic energies, gas phase; ±0.8 kcal/mol)

product, reaction energy, barrier (kcal/mol)

Start: O/C=C/C(=C=C=S)C1=C(Br)C1
O/C=C/C(C=C=S)=C1C=C/1Br	3.2	51.4
O=CCC(=C=C=S)C1=C(Br)C1	-1.3	60.1